Isomers, calculated energies in kcal/mol (electronic energies, gas phase; best shapes found; ±0.7 kcal/mol)

isomer,energy
CC[C@](O)(NS)[C@@H](N)CO,0
CC[C@@](S)(NO)[C@@H](N)CO,24
CC[C@@]([S-])([NH2+]O)[C@@H](N)CO,34